Computed barriers and reaction energies (gas phase, no zero-point energy; reactants and products apart; closed-shell steps only; machine-learned potential)

reactant: C[C:2]#[C:1]C1CS1.c1c[cH:4][nH][cH:3]1
product: C[C:2]1=[C:1]([C@H]2CS2)[C@H:4]2C=C[C@@H:3]1N2
bonds: formed C1–C4, C2–C3
barrier: 129 ± 3 kJ/mol
reaction energy: -24 ± 3 kJ/mol

reactant: C[C:2]#[C:1]C1CS1.c1c[nH:4]c[cH:3]1
product: C/[CH:2]=[C:1](\[C@H]1CS1)[C@H:3]1C=C[N:4]=C1
bonds: broken N4–H5; formed C1–C3, C2–H5
barrier: 211 ± 3 kJ/mol
reaction energy: -69 ± 3 kJ/mol

reactant: CC#C[CH:1]1CS1.c1c[cH:3][nH][cH:2]1
product: CC#C[C@@:1]1([C@H:3]2C=C[CH2:2]N2)CS1
bonds: broken C1–H4; formed C1–C3, H4–C2
barrier: 242 ± 3 kJ/mol
reaction energy: 5 ± 3 kJ/mol

reactant: C(#C[CH3:1])C1CS1.c1c[cH:3][nH][cH:2]1
product: C(#C[CH2:1][C@H:3]1C=C[CH2:2]N1)[C@H]1CS1
bonds: broken C1–H4; formed C1–C3, H4–C2
barrier: 278 ± 3 kJ/mol
reaction energy: 24 ± 3 kJ/mol

reactant: CC#CC1S[CH2:1]1.c1c[cH:3][nH][cH:2]1
product: CC#C[C@@H]1S[C@H:1]1[C@H:3]1C=C[CH2:2]N1
bonds: broken C1–H4; formed C1–C3, H4–C2
barrier: 286 ± 3 kJ/mol
reaction energy: 9 ± 3 kJ/mol

reactant: C[C:3]#C[CH:2]1S[CH2:1]1.c1c[cH:4][cH:5][nH]1
product: C[C:3]1=C=[CH:2]S[CH2:1][C@H:4]2C=CN[C@@H:5]12
bonds: broken C1–C2; formed C1–C4, C3–C5
barrier: 286 ± 3 kJ/mol
reaction energy: -32 ± 3 kJ/mol

reactant: C=C[OH:3].CC(C)(C)C1[CH2:1][S:2]1
product: C=C[OH+:3][CH2:1]C(C(C)(C)C)[S-:2]
bonds: broken C1–S2; formed C1–O3
barrier: 276 ± 3 kJ/mol
reaction energy: 253 ± 3 kJ/mol

reactant: CC(C)(C1CS1)[CH3:1].O[CH:3]=[CH2:2]
product: CC(C)(C1CS1)[CH2:1][CH2:2][CH2:3]O
bonds: broken C1–H4; formed C1–C2, H4–C3
barrier: 318 ± 9 kJ/mol
reaction energy: -76 ± 3 kJ/mol

reactant: CC(C)(C1CS1)[CH3:1].O[CH:3]=[CH2:2]
product: CC(C)([C@@H]1CS1)[CH2:1][C@@H:3](O)[CH3:2]
bonds: broken C1–H4; formed C1–C3, H4–C2
barrier: 377 ± 3 kJ/mol
reaction energy: -90 ± 3 kJ/mol

reactant: C1SC1C(=[O:1])[OH:2].O[CH:4]=[O:3]
product: O[CH:4]([O:1]C(C1CS1)=[O:2])[OH:3]
bonds: broken O2–H5; formed O1–C4, H5–O3
barrier: 55 ± 3 kJ/mol
reaction energy: -1 ± 3 kJ/mol

reactant: O=C[OH:3].O=[C:1](C1CS1)[OH:2]
product: O=C[O:3][C:1](=O)C1CS1.[OH2:2]
bonds: broken C1–O2, O3–H4; formed C1–O3, O2–H4
barrier: 195 ± 3 kJ/mol
reaction energy: 53 ± 3 kJ/mol

reactant: O=C(O)C1[CH2:1][S:2]1.O[CH:4]=[O:3]
product: O=C(O)[C@@H]1[CH2:1][O:3][C@H:4](O)[S:2]1
bonds: broken C1–S2; formed C1–O3, S2–C4
barrier: 244 ± 3 kJ/mol
reaction energy: -25 ± 3 kJ/mol

reactant: NCC1[CH2:1][S:2]1.[ClH:3]
product: NCC([CH2:1][Cl:3])[SH:2]
bonds: broken C1–S2, Cl3–H4; formed C1–Cl3, S2–H4
barrier: 184 ± 2 kJ/mol
reaction energy: -68 ± 2 kJ/mol

reactant: C[C@@H]1C[C@H:2]([CH3:1])[O:3]C[C@H]1C
product: C[C@H](C[CH:2]=[CH2:1])[C@H](C)C[OH:3]
bonds: broken C1–H4, C2–O3; formed O3–H4
barrier: 304 ± 2 kJ/mol
reaction energy: 82 ± 2 kJ/mol

reactant: C[C@H]1[C@H](C)C[C@H:1](C)[O:3][CH2:2]1
product: C[C@@H]([C@H](C)C[CH2:1]C)[CH:2]=[O:3]
bonds: broken C1–O3, C2–H4; formed C1–H4
barrier: 394 ± 9 kJ/mol
reaction energy: 30 ± 2 kJ/mol

reactant: C1SC1C[C:1]#[CH:2].C[BH2:3]
product: C[BH:3]/[CH:2]=[CH:1]/CC1CS1
bonds: broken B3–H4; formed C1–H4, C2–B3
barrier: -10 ± 2 kJ/mol
reaction energy: -216 ± 2 kJ/mol

reactant: C1SC1C[C:1]#[CH:2].[CH3:3][BH2:4]
product: C1SC1C/[C:1](=[CH:2]/[CH3:3])[BH2:4]
bonds: broken C3–B4; formed C1–B4, C2–C3
barrier: 62 ± 2 kJ/mol
reaction energy: -166 ± 2 kJ/mol

reactant: C1SC1C[C:1]#[CH:2].[CH3:3][BH2:4]
product: C1SC1C/[C:1](=[CH:2]\[BH2:4])[CH3:3]
bonds: broken C3–B4; formed C1–C3, C2–B4
barrier: 163 ± 2 kJ/mol
reaction energy: -176 ± 2 kJ/mol